Isomers, calculated energies in kcal/mol (gas phase, electronic energies; best shapes found)

CN[C@@H]1COC[C@@](C)(CF)C1  0.0
CN[C@@H]1COC[C@](C)(CF)C1  0.4 ± 0.8
C=C(CC(C)(CO)CF)NC  4.7 ± 0.8

CO[C@@](C)(F)[C@@H](C)Cl  0.0
CO[C@@H](C)[C@H](Cl)CF  12.4 ± 0.6
CO[C@@H](CF)[C@@H](C)Cl  12.6 ± 0.6

N/C=N/C1(SCN)OCCO1  0.0
NC/N=C(\OCC=O)SCN  7.0 ± 0.8
NC/N=C(\O/C=C/O)SCN  18.5 ± 0.8

NCOCO  0.0
COCON  44.4 ± 0.4
COOCN  59.7 ± 0.3